Calculated reaction energies (gas phase, no zero-point energy; products apart; machine-learned potential, ±0.7 kcal/mol)

reactant: C[Si@]1(C=O)C=C=CC[C@@H]1N
product: C[Si@@]12[C@@H](N)CC#C[C@@H]1[C@@H]2O
reaction energy: +31.0 kcal/mol

reactant: C[Si@]1(C=O)C=C=CC[C@@H]1N
product: C/[Si](C=C=CCC=N)=C\O
reaction energy: +26.2 kcal/mol

reactant: C[Si@]1(C=O)C=C=CC[C@@H]1N
product: C[Si]1(C=O)C=C=CC=C1.N
reaction energy: +11.7 kcal/mol

reactant: C[Si@]1(C=O)C=C=CC[C@@H]1N
product: C#CCC[C@@H]1N[Si@]1(C)C=O
reaction energy: +8.3 kcal/mol

reactant: C[Si@]1(C=O)C=C=CC[C@@H]1N
product: C[Si@]12C=C=CC[C@@H]1N[C@@H]2O
reaction energy: +22.6 kcal/mol

reactant: C[Si@]1(C=O)C=C=CC[C@@H]1N
product: CC=C=C[Si](C)(C=N)C=O
reaction energy: -2.4 kcal/mol